Calculated reactions, lowest barriers found (gas phase, electronic energies; reactants and products apart; closed-shell steps only; from a machine-learned potential)

Reactions of COC(C)(C)C(C)(C)Cl

| product | barrier (kcal/mol) | reaction energy (kcal/mol) |
|---|---|---|
| C=C(C)C(C)(C)OC.Cl | 50.6 ± 0.6 | 19.1 ± 0.6 |
| C=O.CC(C)C(C)(C)Cl | 84.9 ± 2.1 | 10.4 ± 0.6 |
| C.CCC(=O)C(C)(C)Cl | 98.1 ± 2.1 | -4.3 ± 0.6 |
| C=C(C)OC.CC(C)Cl | 101.0 ± 2.1 | 18.3 ± 0.6 |

Reactions of CCC(=O)C1(O)CC1(N)N

| product | barrier (kcal/mol) | reaction energy (kcal/mol) |
|---|---|---|
| CC/C(O)=C(\O)CC(=N)N | 8.7 ± 0.7 | -10.1 ± 0.7 |
| CCC(=O)C(O)CC(=N)N | 62.4 ± 0.7 | -20.5 ± 0.7 |
| C/C=C(\O)C1(O)CC1(N)N | 76.8 ± 0.7 | 11.0 ± 0.7 |
| CCC(=O)C1=CC1(N)N.O | 80.0 ± 0.7 | 40.5 ± 0.7 |

Reactions of C=C(C#CCF)NCC

| product | barrier (kcal/mol) | reaction energy (kcal/mol) |
|---|---|---|
| C=C.CC(=N)C#CCF | 55.7 ± 0.7 | 18.4 ± 0.6 |
| CCNC(C)=C=C=CF | 61.7 ± 0.7 | 6.6 ± 0.6 |
| C=C([C-]=C=CF)[NH2+]CC | 65.5 ± 0.6 | 57.3 ± 0.6 |
| FCC#CC1CCCN1 | 108.4 ± 0.6 | -7.2 ± 0.6 |

Reactions of CC(=S)SN.S=c1occn1Cl

| product | barrier (kcal/mol) | reaction energy (kcal/mol) |
|---|---|---|
| CC(=S)SNC1(S)OC=CN1Cl | 41.2 ± 1.0 | 3.2 ± 0.8 |

Reactions of CNSCN.NCC1CN1

| product | barrier (kcal/mol) | reaction energy (kcal/mol) |
|---|---|---|
| CN(CC(N)CN)SCN | 62.7 ± 0.7 | -30.9 ± 0.7 |

Reactions of CO[C@H]1[C@H](CO)N1C

| product | barrier (kcal/mol) | reaction energy (kcal/mol) |
|---|---|---|
| C=NC(CCO)OC | 65.7 ± 2.1 | -16.2 ± 0.6 |
| C.C=NC(C=O)CO | 67.6 ± 2.1 | -11.5 ± 0.6 |
| CN(C)C(C=O)CO | 80.3 ± 0.6 | -20.3 ± 0.6 |
| C=O.COC1CN1C | 86.3 ± 0.6 | 20.6 ± 0.6 |

Reactions of CB(S)CF.Cl/C=C\Cl

| product | barrier (kcal/mol) | reaction energy (kcal/mol) |
|---|---|---|
| CB(CF)[C@H](Cl)[C@@H](S)Cl | 31.1 ± 0.7 | 0.5 ± 0.6 |
| C[C@H](Cl)[C@H](Cl)B(S)CF | 40.4 ± 0.6 | -26.2 ± 0.6 |
| CB(S)[C@H](Cl)[C@H](Cl)CF | 41.2 ± 0.6 | -28.4 ± 0.6 |

Reactions of C1=CB2CC2C1.CO[SiH2]N

| product | barrier (kcal/mol) | reaction energy (kcal/mol) |
|---|---|---|
| CO[SiH2]N[C@H]1CB2C[C@@H]2C1 | 49.9 ± 0.7 | -11.8 ± 0.7 |
| N[SiH2]OC[C@H]1CB2C[C@H]2C1 | 66.3 ± 2.1 | -23.5 ± 0.7 |

Reactions of CC(C)=CC1=CCCC1

| product | barrier (kcal/mol) | reaction energy (kcal/mol) |
|---|---|---|
| C=C(C)C=C1CCCC1 | 38.1 ± 0.4 | 2.8 ± 0.4 |

Reactions of CSc1coc(C)c1C

| product | barrier (kcal/mol) | reaction energy (kcal/mol) |
|---|---|---|
| C=[S+][C-]1COC(C)=C1C | 58.8 ± 0.6 | 42.6 ± 0.6 |
| C=C1OCC(SC)=C1C | 86.5 ± 0.7 | 11.9 ± 0.6 |
| CC1=C2SC[C@H]2O[C@@H]1C | 93.3 ± 0.6 | 26.8 ± 0.6 |

Reactions of C/N=C\CNC.Cc1ooo[pH]c1F

| product | barrier (kcal/mol) | reaction energy (kcal/mol) |
|---|---|---|
| C=N[C@H](CNC)[C@@]1(C)OOOP[C@@H]1F | 29.6 ± 1.0 | -29.0 ± 1.0 |
| C=N[C@H](CNC)[C@@]1(F)POOO[C@@H]1C | 40.6 ± 1.0 | -32.3 ± 1.0 |

Reactions of CN/C=C(\O)C(O)F

| product | barrier (kcal/mol) | reaction energy (kcal/mol) |
|---|---|---|
| C[NH2+]/C=C(\[O-])C(O)F | 18.8 ± 0.6 | 13.1 ± 0.6 |
| CN/C=C(\O)C=O.F | 28.6 ± 0.6 | -1.4 ± 0.6 |